Computed activation energies (gas phase, no zero-point energy; relative to separate molecules; from a machine-learned potential)

product, barrier (kcal/mol)

Cl/C=C1\CCS1.NC(O)C#CS
N[C@@H](O)C(=C=S)[C@]1(CCl)CCS1	19.0 ± 0.9  (addition)
N[C@@H](O)C(=C=S)[C@@H](Cl)[C@@H]1CCS1	20.4 ± 0.8  (addition)
NC(O)C1=C(S)[S+]2CC[C-]2C1Cl	28.9 ± 0.8  ([3+2] cycloaddition)
NC(O)=C=C(S)C1(CCl)CCS1	36.7 ± 0.8  (addition)

---

O=C=C/C=C\Cl
O=C1C=CC1Cl	40.2 ± 0.4  (ring closure (ring of 4))
C=C=CC(=O)Cl	67.3 ± 0.4
O=CC=C=CCl	75.1 ± 0.4  ([1,3] hydrogen shift)
O=C1[C@@H]2[C@@H](Cl)[C@H]12	78.3 ± 0.4
O[C]C=C=CCl	91.5 ± 0.5  ([1,4] hydrogen shift)
OC#C/C=C\Cl	92.0 ± 0.5
OC1=CC/1=C\Cl	110.8 ± 0.5